Easiest reactions found, calculated (gas phase, no zero-point energy; products apart; from a machine-learned potential)

From CC1C=CC1

| product | barrier (kcal/mol) | reaction energy (kcal/mol) |
|---|---|---|
| C=C/C=C/C | 33.7 ± 0.3 | -12.4 ± 0.2 |
| C=C/C=C\C | 39.4 ± 0.4 | -11.3 ± 0.2 |
| C1C[C@@H]2C[C@H]12 | 82.5 ± 0.2 | 5.4 ± 0.2 |
| CC1=CC=C1.[H][H] | 94.2 ± 0.2 | 67.9 ± 0.2 |

From O=C(O)C1C=CC1

| product | barrier (kcal/mol) | reaction energy (kcal/mol) |
|---|---|---|
| C=C/C=C/C(=O)O | 31.7 ± 0.3 | -14.3 ± 0.3 |
| C1=CCC1.O=C=O | 47.7 ± 0.3 | -4.4 ± 0.3 |
| OC1(O)[C@H]2C=C[C@H]21 | 71.2 ± 0.3 | 46.4 ± 0.3 |
| O=C1O[C@@H]2C[C@H]1C2 | 72.6 ± 0.3 | -1.4 ± 0.3 |

From COCC1C=C(N)C1

| product | barrier (kcal/mol) | reaction energy (kcal/mol) |
|---|---|---|
| C=C(N)/C=C\COC | 36.7 ± 0.6 | -6.8 ± 0.6 |
| C=C1C=C(N)C1.CO | 75.5 ± 0.6 | 13.3 ± 0.6 |
| COCC(C)C=C=N | 91.7 ± 0.6 | -0.3 ± 0.6 |